Calculated relative energies of isomers, kcal/mol (gas phase, no zero-point energy; best shapes found; ±0.9 kcal/mol)

CC/N=C(\C)SN(N)CC  0
CC/N=C(\C)CCN(N)S  5
CC/N=C(\C)[NH2+]N([S-])CC  27

C[C@H]1[C@@H](OC(F)(F)F)N=C[C@H]1c1cccs1  0
N=CC(C/C=C/OC(F)(F)F)c1cccs1  18
C=CC(N/C=C/c1cccs1)OC(F)(F)F  19